Calculated reaction energies (gas phase, no zero-point energy; reactants and products apart; ±0.7 kcal/mol)

From C#CC(C)(Br)CN(C)[SiH2]C
  C=C1[Si@H](C)N(C)C[C@@]1(C)Br   ΔE -39.7 kcal/mol
  C[SiH2]N(C)CC=C=C(C)Br   ΔE -1.7 kcal/mol  ([1,3] shift of a group)
  C=NCC(C)(Br)C(=C)[SiH2]C   ΔE -6.7 kcal/mol
  C/C=C1/[SiH2]N(C)CC1(C)Br   ΔE -28.0 kcal/mol
  C#CC(C)(C)Br.C=N[SiH2]C   ΔE 18.5 kcal/mol
  C=C1CC1(Br)CN(C)[SiH2]C   ΔE 4.5 kcal/mol

From C/C=C1/COP1.C1=N[C@H]2N[C@H]2N1
  C[C@H]([C@@H]1COP1)N1C=N[C@@H]2N[C@@H]21   ΔE -20.7 kcal/mol  (addition)